Computed reactions and their energies (gas phase, no zero-point energy; closed-shell steps only; ±0.6 kcal/mol)

Start: c1coc(-c2cnco2)c1

| product | reaction energy (kcal/mol) | kind |
|---|---|---|
| O=CC=C=Cc1cnco1 | 29.2 |  |
| C=C=CC(=O)c1cnco1 | 28.6 |  |

Start: CP(C)c1cnco1

| product | reaction energy (kcal/mol) | kind |
|---|---|---|
| [C-]#[N+]/C=C(\O)P(C)C | 28.9 |  |
| CP(C)C=C=NC=O | 24.4 |  |
| CP1CC12C=NCO2 | 26.0 |  |